Lowest calculated barriers found (gas phase, electronic energies; products apart; ±1.7 kJ/mol)

C=C=C(C)C1[C@@H](C)C[C@@H]1C

| product | barrier (kJ/mol) | reaction energy (kJ/mol) | kind |
|---|---|---|---|
| C=CCC(C)/C=C(/C)C=C | 179 | -57 |  |
| CC#CC.CC1=CC(C)C1 | 247 | 104 |  |